Computed reactions and their energies (gas phase, no zero-point energy; reactants and products apart; closed-shell steps only; ±0.6 kcal/mol)

reaction, reaction energy (kcal/mol)
O=C1CC2=NN2C1>>O=C1CN=C=NC1  -24
O=C1CC2=NN2C1>>N#CN1CC(=O)C1  -39
O=C1CC2=NN2C1>>N=C1CC(=O)C=N1  -63
O=C1CC2=NN2C1>>C=C1N=N1.C=C=O  26
O=C1CC2=NN2C1>>O=C1CNC2=NC12  -4
O=C1CC2=NN2C1>>O=C1C=C=NNC1  3
C=C(C)C(=O)C(C)Cl>>C=CC(=O)C(=C)C.Cl  18
C=C(C)C(=O)C(C)Cl>>C=C1C[C@]1(O)[C@@H](C)Cl  32
C=C(C)C(=O)C(C)Cl>>C=C1C[C@]1(O)[C@H](C)Cl  32
C=C(C)C(=O)C(C)Cl>>C=C(C)/C(O)=C(/C)Cl  13
Br.COC(=O)/C=C/CN>>CO/C(O)=C/C(Br)CN  5
Br.COC(=O)/C=C/CN>>CO.NC/C=C/C(=O)Br  12
Br.COC(=O)/C=C/CN>>COC(=O)CC(Br)CN  -20
Br.COC(=O)/C=C/CN>>COC(=O)C(Br)CCN  -17
CN.COC(=O)/C=C/SC>>CNC(O)(/C=C/SC)OC  6
CN.COC(=O)/C=C/SC>>CNC(CSC)C(=O)OC  -14
CN.COC(=O)/C=C/SC>>COC(O)(/C=C/SC)CN  -1
C1=CCC=C1.COC(=O)/C=C/C(F)(F)F>>COC(=O)[C@H]1[C@H](C(F)(F)F)[C@@H]2C=C[C@H]1C2  -32
C1=CCC=C1.COC(=O)/C=C/C(F)(F)F>>CO[C@]1(/C=C/C(F)(F)F)O[C@H]2C=C[C@@H]1C2  6
C1=CCC=C1.COC(=O)/C=C/C(F)(F)F>>COC(=C=CC(F)(F)F)OC1C=CCC1  31
C=CC(=O)OC.COO>>COOC/C=C(\O)OC  5
CBC.COC(=O)/C=C/N>>COC(=O)C(CN)B(C)C  -27
CBC.COC(=O)/C=C/N>>COB(C)C.N/C=C/C=O  -27
CC(=S)C(C)(C)OC(C)O>>CC(=S)C(C)(C)O.CC=O  9
CC(=S)C(C)(C)OC(C)O>>C=C(S)C(C)(C)OC(C)O  2
CC(=S)C(C)(C)OC(C)O>>C=COC(C)(C)C(C)=S.O  19
CC(=S)C(C)(C)OC(C)O>>C[C@H]1OS[C@H](C)C(C)(C)O1  -2
CC(=S)C(C)(C)OC(C)O>>C.CC(=S)C(C)(C)OC=O  -1
Br.COC(=O)/C=C/[Si](C)(C)C>>COC(=O)CC(Br)[Si](C)(C)C  -21
Br.COC(=O)/C=C/[Si](C)(C)C>>C.COC(=O)/C=C/[Si](C)(C)Br  -29
Br.COC(=O)/C=C/[Si](C)(C)C>>COC(=O)C(Br)C[Si](C)(C)C  -18
CC1=CSCN1C>>CN1CC1(C)C=S  25
CC1=CSCN1C>>C[C-]1CSC=[N+]1C  30
CC1=CSCN1C>>CC/N=C(/C)C=S  8
CC1=CSCN1C>>C=C(C=S)N(C)C  18
CC(C)(C)[N+]#CC(F)(F)F>>CC(C)(C)C#[N+]C(F)(F)F  -5
CC(C)(C)[N+]#CC(F)(F)F>>CC(C)(C)[N+]1=C(F)C1(F)F  36
CC(C)(C)[N+]#CC(F)(F)F>>CC(C)=[N+]=C(C)C(F)(F)F  -23
C#N.COC(=O)/C=C/O>>COC(=O)C(C=N)C=O  -9
C#N.COC(=O)/C=C/O>>COC1=CC(O)N=CO1  5
C#N.COC(=O)/C=C/O>>C=NC(C=O)C(=O)OC  0
C#N.COC(=O)/C=C/O>>COC(=O)/C=C/OC=N  -6
C#N.COC(=O)/C=C/O>>COC(=C=CO)OC=N  35